Addition, calculated (gas phase, no zero-point energy; relative to separate molecules; closed-shell steps only)

barrier, reaction energy in eV
- C=CC(C)(C)C.C=P → C=PCCC(C)(C)C: 1.29 ± 0.03, -1.18 ± 0.02
- C=CCc1ccccc1.NO → C=CCC1(NO)C=CCC=C1: 2.38 ± 0.03, 0.59 ± 0.03
- C=Cc1ccc(C)cc1.O → C=CC1=C[C@@H](O)[C@H](C)C=C1: 3.20 ± 0.02, 0.91 ± 0.02
- COC1(S)CO1.O=C1C=NOC1 → CO[C@@]1(S[C@H]2NOCC2=O)CO1: 1.84 ± 0.09, -0.27 ± 0.04
- C=CCF.O=CO → OCOC/C=C/F: 2.51 ± 0.02, 0.43 ± 0.02
- C#[N+][O-].C=CC(C)(C)C → C=CC(C)(C)C/C=N\O: 2.05 ± 0.03, -1.44 ± 0.03